Computed reactions, easiest found (gas phase, no zero-point energy; relative to separate molecules; ±0.5 kcal/mol)

{
  "reactant": "C#N.CC#CCF",
  "reactions_kcal_mol": [
    {
      "product": "C=C=C(C=N)CF",
      "barrier": 32.7,
      "reaction_energy": -11.9,
      "type": "addition"
    },
    {
      "product": "CC(=C=CF)C=N",
      "barrier": 34.9,
      "reaction_energy": -10.3,
      "type": "addition"
    },
    {
      "product": "C=C=C(C)/N=C\\F",
      "barrier": 54.3,
      "reaction_energy": -10.9
    },
    {
      "product": "C/C=C(/C#N)CF",
      "barrier": 76.0,
      "reaction_energy": -40.6,
      "type": "addition"
    }
  ]
}